Easiest reactions found, calculated (electronic energies, gas phase; relative to separate molecules; from a machine-learned potential)

CC#CC1=CC(=O)OC1=O.S

| product | barrier (kcal/mol) | reaction energy (kcal/mol) | kind |
|---|---|---|---|
| CC#CC1=CC(O)(S)OC1=O | 36.7 ± 0.8 | -0.3 ± 0.8 | addition |
| CC=C=C1C(=O)OC(=O)C1S | 42.3 ± 0.9 | -14.3 ± 0.8 | addition |
| CC#C/C(=C/C(=O)O)C(=O)S | 44.5 ± 0.8 | -1.2 ± 0.8 |  |
| CC(S)=C=C1CC(=O)OC1=O | 45.2 ± 0.8 | -17.3 ± 0.8 | addition |
| CC#C[C@H]1C(=O)OC(=O)[C@@H]1S | 51.5 ± 0.8 | -11.2 ± 0.8 | addition |
| CC#CC1(S)C=C(O)OC1=O | 56.4 ± 2.1 | +9.8 ± 0.8 | addition |
| CC#CC1=C(O)OC(=O)C1S | 57.5 ± 0.8 | +1.2 ± 0.8 | addition |

O=C1C=C(C(=O)O)C(=O)O1.S

| product | barrier (kcal/mol) | reaction energy (kcal/mol) | kind |
|---|---|---|---|
| O=C1OC(=O)C(S)C1=C(O)O | 21.1 ± 0.8 | -11.7 ± 0.8 | addition |
| O=C=C(C(=O)O)C(S)C(=O)O | 34.1 ± 0.8 | -2.0 ± 0.8 |  |
| O=C=CC(S)(C(=O)O)C(=O)O | 37.3 ± 0.8 | +9.9 ± 0.8 |  |
| O=C(O)/C=C(/C(=O)O)C(=O)S | 44.0 ± 0.8 | -3.1 ± 0.8 |  |
| O=C(S)C=C(C(=O)O)C(=O)O | 45.0 ± 0.8 | -3.5 ± 0.8 |  |
| O=C1CC(S)(C(=O)O)C(=O)O1 | 54.7 ± 0.8 | -17.2 ± 0.8 | addition |
| O=C(O)C1=C(O)OC(=O)C1S | 56.9 ± 0.8 | -10.8 ± 0.8 | addition |